Isomers by computed energy, kcal/mol (gas phase, no zero-point energy; best shapes found)

CC1=CO[C@H](C)S[C@H]1S < CC1=C(S)SC(C)OC1 < C[C@H]1OC[C@]2(C)S[C@@H]2S1 < C[C@H]1OC[C@](C)(C=S)S1 < C=C1CO[C@H](C)S[C@H]1S < C=CS[C@H]1S[C@@]1(C)CO
0.0, 1.1 ± 0.7, 3.4 ± 0.7, 4.7 ± 0.7, 6.7 ± 0.7, 16.4 ± 0.7

---

CC1=C[C@H]2C[C@]1(C)O[C@@H]2C < C=C1O[C@H](C)[C@H](C)C=C1C < C=C1C[C@H](/C=C/C)[C@@H](C)O1 < C=C=C[C@H]1C[C@H](C)O[C@@H]1C
0.0, 0.4 ± 0.4, 6.4 ± 0.4, 23.1 ± 0.4

---

S=C1NCSS1 < SC1=NCSS1 < S=C=NCSS < S=CNC(=S)S < C=[NH+]C(=S)S[S-]
0.0, 6.7 ± 0.4, 7.0 ± 0.4, 7.7 ± 0.5, 31.4 ± 2.1

---

CN(C)C(=O)C#CF < C=NC(=C=CF)OC < C/N=C(\C#CF)OC < C=N/C(=C/[C]F)OC
0.0, 11.7 ± 0.6, 17.0 ± 0.6, 61.7 ± 2.1

---

C=CC(=O)SC(Cl)=C=O < O=C[C@]1(Cl)S[C@@]12C=CO2 < O=C=C(Cl)SC1=CCO1
0.0, 28.1 ± 0.7, 33.8 ± 0.6

---

CCO[SiH2]CC(C)=C=S < CC1=C(S)[C@H](C)O[C@@H]1[SiH3] < CC1=C(S)CCOC1[SiH3] < CCOC([SiH3])C(C)=C=S < CCO[C@H]1[SiH2][C@@]1(C)C=S
0.0, 19.2 ± 0.6, 20.5 ± 0.6, 44.1 ± 0.6, 47.4 ± 0.6

---

N=C(O)NC=P < N=C(N)OC=P < N=C1NC(P)O1
0.0, 10.5 ± 0.4, 19.1 ± 0.4

---

C/C(Cl)=C\S[SiH2]C(C)Cl < C/C(Cl)=C(\S)[SiH2]C(C)Cl < C[C@@H](Cl)C(=S)[SiH2][C@H](C)Cl
0.0, 12.2 ± 0.6, 15.0 ± 0.6

---

CNC(=O)C(C)CCl < CN[C@@]1(O)[C@@H](C)[C@H]1Cl < C[NH2+][C@@]1([O-])[C@@H](C)[C@H]1Cl
0.0, 39.0 ± 0.6, 64.7 ± 0.6

---

N/C(Cl)=N/Cc1noc(=O)o1 < N=C(Cl)NCc1noc(=O)o1 < N=C=NC/C(Cl)=N/OC(=O)O
0.0, 0.4 ± 0.8, 18.8 ± 0.8